[1,3] hydrogen shift: 6 computed examples (electronic energies, gas phase; closed-shell steps only; ±2 kJ/mol)

reaction energy, barrier in kJ/mol
C=C(C)C[SiH2]CC=O → C=C(C)C[SiH2]/C=C\O: 33, 263
C=C1CC(=C)[C@H](S)N[C@H]1C → C=C1CC(=C)[C@H]([S-])[NH2+][C@H]1C: 69, 154
C=C=CN[SiH](C)C → C=C/C=N/[SiH](C)C: -66, 222
CC1COCC/C1=C/O → C[C@H]1COCC[C@H]1C=O: -30, 277
C/C=C(/PS)C(C)CCCl → CC/C(=P/S)C(C)CCCl: -7, 214
C=C(O)NC(=O)O → C=C(O)N=C(O)O: 74, 229